Computed reactions, easiest found (gas phase, electronic energies; reactants and products apart; closed-shell steps only)

**SC1=CCSS1**
→ [S-]C1=CCS[SH+]1: activation energy 191 ± 2 kJ/mol; ΔE = 144 ± 2 kJ/mol
→ S=C1CCSS1: activation energy 214 ± 2 kJ/mol; ΔE = -40 ± 2 kJ/mol
→ S=C(S)C1CS1: activation energy 224 ± 9 kJ/mol; ΔE = 43 ± 2 kJ/mol
→ S=CCC(=S)S: activation energy 271 ± 9 kJ/mol; ΔE = 56 ± 2 kJ/mol
→ S=C(S)/C=C\S: activation energy 272 ± 2 kJ/mol; ΔE = 30 ± 2 kJ/mol
→ S=c1ccss1.[H][H]: activation energy 316 ± 2 kJ/mol; ΔE = 60 ± 2 kJ/mol

**CC(=O)NCC(N)(C#N)c1ccco1**
→ C=NC(C)=O.N#C/C(N)=C1/CC=CO1: activation energy 269 ± 4 kJ/mol; ΔE = 200 ± 4 kJ/mol
→ C.N#CC(N)(CN=C=O)c1ccco1: activation energy 370 ± 4 kJ/mol; ΔE = 76 ± 4 kJ/mol

**C[C@@H](NCO)[C@H](O)NN**
→ C=N[C@H](C)[C@H](O)NN.O: activation energy 165 ± 3 kJ/mol; ΔE = 41 ± 3 kJ/mol
→ C=O.C[C@@H](N)[C@H](O)NN: activation energy 166 ± 3 kJ/mol; ΔE = 69 ± 3 kJ/mol
→ CC(/C=N/N)NCO.O: activation energy 250 ± 3 kJ/mol; ΔE = 33 ± 3 kJ/mol
→ [CH2-][C@@H]([NH2+]CO)[C@H](O)NN: activation energy 310 ± 3 kJ/mol; ΔE = 280 ± 3 kJ/mol

**COC(O)OF.N=CC(O)ON**
→ COC=O.N/C=C(/O)ON.OF: activation energy 217 ± 4 kJ/mol; ΔE = 31 ± 4 kJ/mol

**CCCCC=C=S**
→ CC1CCC=C1S: activation energy 211 ± 2 kJ/mol; ΔE = -83 ± 2 kJ/mol
→ CC[C@@H]1C[C@@H]1C=S: activation energy 216 ± 9 kJ/mol; ΔE = 10 ± 2 kJ/mol
→ SC1=CCCCC1: activation energy 233 ± 2 kJ/mol; ΔE = -95 ± 2 kJ/mol
→ CCCCC#CS: activation energy 238 ± 2 kJ/mol; ΔE = 50 ± 2 kJ/mol
→ C#CS.C=CCC: activation energy 248 ± 2 kJ/mol; ΔE = 169 ± 2 kJ/mol
→ CCCC1C=C1S: activation energy 327 ± 2 kJ/mol; ΔE = 122 ± 2 kJ/mol

**CC(=O)OCC(N)(C#N)B(O)O**
→ CC(=O)O/C=C(/C#N)B(O)O.N: activation energy 306 ± 4 kJ/mol; ΔE = 32 ± 4 kJ/mol
→ C=C=O.N#CC(N)(CO)B(O)O: activation energy 330 ± 4 kJ/mol; ΔE = 149 ± 4 kJ/mol
→ COCC(N)(C#N)B(O)O.[C-]#[O+]: activation energy 454 ± 4 kJ/mol; ΔE = 106 ± 4 kJ/mol

**CP(C)CC(N)(C#N)Cc1ccccc1**
→ CP(C)C.N#CC(=N)Cc1ccccc1: activation energy 436 ± 4 kJ/mol; ΔE = 83 ± 4 kJ/mol

**C#CCC(C)(N)C#N**
→ C=C=C.CC(=N)C#N: activation energy 208 ± 2 kJ/mol; ΔE = 83 ± 2 kJ/mol
→ C=C=CN=C=C(C)N: activation energy 226 ± 2 kJ/mol; ΔE = 141 ± 2 kJ/mol
→ C=C(N)C#N.C=C=C: activation energy 249 ± 2 kJ/mol; ΔE = 92 ± 2 kJ/mol
→ C#CCC(=C)C#N.N: activation energy 318 ± 2 kJ/mol; ΔE = 69 ± 2 kJ/mol
→ C=C1CC(C)(C#N)N1: activation energy 325 ± 2 kJ/mol; ΔE = -37 ± 2 kJ/mol
→ CC1(N)CC#CC1=N: activation energy 384 ± 2 kJ/mol; ΔE = 221 ± 3 kJ/mol

**C/N=N/Cc1ccc(C#N)cc1**
→ CN1N=C[C@@H]2C=CC(C#N)=C[C@@H]21: activation energy 297 ± 4 kJ/mol; ΔE = 68 ± 4 kJ/mol
→ C/N=N/C=C1/C=CC(C#N)=CC1: activation energy 407 ± 4 kJ/mol; ΔE = 109 ± 4 kJ/mol

**C/C=C1\NC1F.C=C(C)C1=NC1**
→ CC1=C2CN2[C@@]2(N[C@H]2F)[C@@H](C)C1: activation energy 109 ± 4 kJ/mol; ΔE = -151 ± 4 kJ/mol
→ CC1=C2CN2[C@@H](C)[C@]2(C1)N[C@@H]2F: activation energy 113 ± 4 kJ/mol; ΔE = -152 ± 4 kJ/mol

**CC1=[BH-]C/1=[S+]/C(C)C**
→ C/C=[BH-]/C#[S+].C=CC: activation energy 289 ± 2 kJ/mol; ΔE = 163 ± 2 kJ/mol

**CC(=O)C(N)(C#N)CC=O**
→ C[C@@]1(O)OC=C[C@@]1(N)C#N: activation energy 176 ± 3 kJ/mol; ΔE = 2 ± 3 kJ/mol
→ C=CO.CC(=O)C(=N)C#N: activation energy 177 ± 3 kJ/mol; ΔE = 123 ± 3 kJ/mol
→ C=C1O[C@@H](O)C[C@@]1(N)C#N: activation energy 206 ± 3 kJ/mol; ΔE = 17 ± 3 kJ/mol
→ C[C@@]1(O)N[C@@]1(C#N)CC=O: activation energy 267 ± 3 kJ/mol; ΔE = 86 ± 3 kJ/mol
→ C=C=O.N=C=C(N)CC=O: activation energy 310 ± 3 kJ/mol; ΔE = 223 ± 3 kJ/mol
→ C=C(O)C(N)(C#N)CC=O: activation energy 316 ± 3 kJ/mol; ΔE = 50 ± 3 kJ/mol
→ C=C=O.CC(=O)C(N)=C=N: activation energy 330 ± 3 kJ/mol; ΔE = 169 ± 3 kJ/mol